Isomers, calculated energies in kcal/mol (gas phase, electronic energies; best shapes found; machine-learned potential)

isomer,energy
C=C(C)/C(O)=C/C(=O)CC(C)=O,0.0
C=C(C)/C(O)=C/C(=O)CCC=O,5.3 ± 0.5
C=C(C)/C(O)=C/C(=O)CC1CO1,28.4 ± 0.5
C=C(C)C(=O)/C=C(\O)CC1CO1,30.6 ± 0.5
CC1(C)C(=O)[C@H]1C(=O)C[C@@H]1CO1,55.7 ± 0.5

---

isomer,energy
CN(C)C(=O)/C=C(\O)CN,0.0
CN(C)/C(O)=C/C(=O)CN,4.2 ± 0.7
C[NH+](C)/C([O-])=C/C(=O)CN,30.8 ± 0.7

---

isomer,energy
BSC1=CC(=O)N=C1F,0.0
BSC1=C=C([O-])[NH+]=C1F,54.9 ± 2.1
BSC1=C=C(O)N=C1F,65.7 ± 2.1

---

isomer,energy
O=CCC(=O)C[SiH3],0.0
O=C(/C=C/O)C[SiH3],3.3 ± 0.5
O/C=C/C(O)=C/[SiH3],11.2 ± 0.5
OC1C=C(C[SiH3])O1,27.1 ± 0.5

---

isomer,energy
C=C(SC)C(F)=C(C)C,0.0
CSC1=C(F)C(C)(C)C1,4.4 ± 0.6
C=[S+][C-](C)C(F)=C(C)C,28.6 ± 0.6

---

isomer,energy
CC(=O)/C=C(/O)CO,0.0
C/C(O)=C\C(=O)CO,0.2 ± 0.3
C/C(O)=C/C(O)=C/O,8.8 ± 0.3

---

isomer,energy
CCCC(C)[SiH2]C,0.0
CCCC(C)C[SiH3],8.3 ± 0.5
CC(C)CC(C)[SiH3],8.6 ± 0.5
CCC([SiH3])C(C)C,10.0 ± 0.5

---

isomer,energy
N#CC/C(O)=C/C(=O)F,0.0
N#CCC(=O)/C=C(\O)F,8.7 ± 0.6
N#CCC1=CC(O)(F)O1,41.1 ± 0.6

---

isomer,energy
CN(C)C1C=CC=C1,0.0
CN(C)/C=C1/C=CC1,21.9 ± 0.6
CN(C)[C@H]1[C@H]2C=C[C@H]21,47.4 ± 0.6

---

isomer,energy
COCC/C(O)=C/C(=O)CO,0.0
COCCC(=O)/C=C(\O)CO,3.2 ± 0.4
COCC/C(O)=C\C(O)=C\O,19.4 ± 0.4